Substituent effects on [R]C=CO with ethanol (addition), calculated (electronic energies, gas phase; relative to separate molecules; lowest routes found; ±1.5 kJ/mol)

R = phenyl: CCO.O/C=C/c1ccccc1 → CCOC(O)Cc1ccccc1

| R | barrier relative to R = H (kJ/mol) | reaction energy (kJ/mol) |
|---|---|---|
| phenyl | 3 | -92 |
| allyl | 14 | -91 |
| chloro | 9 | -109 |
| 2-hydroxyethyl | 10 | -93 |
| aminomethyl | 5 | -102 |
| bromo | 0 | -111 |
| cyclopropyl | 16 | -99 |
| H | 0 | -100 |
| oxiranyl | 15 | -97 |
(R = H: 195 kJ/mol)